Calculated reactions and barriers (gas phase, no zero-point energy; products apart; closed-shell steps only; ±0.03 eV)

CO[C:3](OC)([N:2](C)C=[CH2:1])[CH3:4] → C/[N:2]=C\[CH3:1].CO[C:3](OC)=[CH2:4] (fragmentation): broken N2–C3, C4–H5; formed C1–H5; barrier 2.81 eV   ΔE +1.04 eV

C=C[N:1](C)[C:2](OC)(OC)[CH3:3] → C=C[NH:1]C.CO[C:2](OC)=[CH2:3] (fragmentation): broken N1–C2, C3–H4; formed N1–H4; barrier 2.89 eV   ΔE +1.08 eV

C=[CH:1][N:2](C)C(C)(OC)O[CH3:3] → C=[CH:1][CH2:3]OC(C)(OC)[NH:2]C (rearrangement): broken C1–N2, C3–H4; formed C1–C3, N2–H4; barrier 3.71 eV   ΔE -0.02 eV

CN[CH:1]1C(C)(C)N=C[CH2:2]1 → C/[NH+]=[CH:1]/C(C)(C)[N-]C=[CH2:2] (ring opening): broken C1–C2; barrier 2.63 eV   ΔE +2.46 eV

C[NH:1][CH:2]1C[CH:3]=N[C:4]1(C)C → C/[N:1]=[CH:2]/C[CH2:3]N=[C:4](C)C (rearrangement): broken N1–H5, C2–C4; formed C3–H5; barrier 3.44 eV   ΔE +0.48 eV

CC1(C)C([NH:1]C)C[CH:2]=[N:3]1 → CC1(C)[C@@H]2C[C@@H:2]([N:1]2C)[NH:3]1 (rearrangement): broken N1–H4; formed N1–C2, N3–H4; barrier 3.56 eV   ΔE +1.18 eV

CC[C:1]1(N)C(CF)=C[CH2:2]1 → CC/[C:1](N)=C(\C=[CH2:2])CF (ring opening): broken C1–C2; barrier 1.13 eV   ΔE -0.60 eV

CC[C:1]1(N)C(CF)=C[CH2:2]1 → CC/[C:1](N)=C(/C=[CH2:2])CF (ring opening): broken C1–C2; barrier 1.69 eV   ΔE -0.57 eV

CCC1([NH2:1])C([CH2:3][F:4])=C[CH2:2]1 → CCC1([NH2:1])C(=[CH2:3])C=[CH:2]1.[FH:4] (loss of hydrogen fluoride): broken N1–H5, C2–H6, C3–F4; formed N1–H6, F4–H5; barrier 2.77 eV   ΔE +0.49 eV

CCC1([NH2:1])C[CH:2]=[C:3]1CF → CC[C@]12C[CH2:2][C@@:3]1(CF)[NH:1]2 (rearrangement): broken N1–H4; formed N1–C3, C2–H4; barrier 3.52 eV   ΔE +0.26 eV